Computed reactions and their energies (gas phase, electronic energies; products in contact; ±2 kJ/mol)

Reactions of C/C(=N/[OH2+])C(F)(F)F

| product | reaction energy (kJ/mol) |
|---|---|
| C[N+]#CC(F)(F)F.O | -152 |
| CC(N=[OH+])=C(F)F.F | +41 |
| FC(F)(F)C1=[NH+]C1.O | -81 |
| C/C(=[NH+]/O)C(F)(F)F | -91 |


Reactions of OCC/C=N/[OH2+]

| product | reaction energy (kJ/mol) |
|---|---|
| C#[N+]CCO.O | -199 |
| OCC/C=[NH+]/O | -123 |